Calculated reactions, lowest barriers found (electronic energies, gas phase; reactants and products apart; ±0.6 kcal/mol)

CC/C=C/C(Cl)=C/P
- CC[C@H]1C=C(Cl)[C@@H]1P: reaction energy 9.6 kcal/mol; activation energy 42.1 kcal/mol  (ring closure (ring of 4))
- CC/C=C/C1(Cl)CP1: reaction energy 3.4 kcal/mol; activation energy 46.3 kcal/mol
- CCC/C=C(/Cl)C=P: reaction energy 1.8 kcal/mol; activation energy 61.9 kcal/mol  ([1,5] hydrogen shift)
- C/C=C\C=C(\Cl)CP: reaction energy 0.1 kcal/mol; activation energy 72.9 kcal/mol  ([1,5] hydrogen shift)
- PC/C(Cl)=C\C1CC1: reaction energy 11.3 kcal/mol; activation energy 73.7 kcal/mol
- C/C=C/C=C(\Cl)CP: reaction energy -1.8 kcal/mol; activation energy 86.2 kcal/mol  ([1,5] hydrogen shift)
- P/C=C(\Cl)CC1CC1: reaction energy 10.6 kcal/mol; activation energy 101.0 kcal/mol


C=C(C#N)/C=C(\N)CO
- C/C(C#N)=C\C(=N)CO: reaction energy 1.0 kcal/mol; activation energy 31.5 kcal/mol  ([1,5] hydrogen shift)


CCC(=C=O)CCN
- CCC1CCNC1=O: reaction energy -38.1 kcal/mol; activation energy 45.5 kcal/mol
- C=C(C=O)CC.C=N: reaction energy 17.4 kcal/mol; activation energy 59.4 kcal/mol
- C=CC(=C=O)CC.N: reaction energy 9.9 kcal/mol; activation energy 68.1 kcal/mol  (loss of ammonia)
- C=CN.CCC#CO: reaction energy 48.4 kcal/mol; activation energy 70.6 kcal/mol
- C[C@H]1C(=O)[C@H]1CCN: reaction energy 17.6 kcal/mol; activation energy 72.2 kcal/mol
- C=N.CCC(C)=C=O: reaction energy 21.2 kcal/mol; activation energy 103.8 kcal/mol


C=NC1C(=C)CN1COC
- C=C(/C=N/C)C/N=C/OC: reaction energy -28.2 kcal/mol; activation energy 43.0 kcal/mol
- C=C(/C=N\C)/C=N/COC: reaction energy -13.5 kcal/mol; activation energy 53.5 kcal/mol


N#C/C(F)=C(\S)CS
- N=C=C(F)C(=S)CS: reaction energy 22.3 kcal/mol; activation energy 40.1 kcal/mol  ([1,5] hydrogen shift)
- N#C[C@H](F)[C@@]1(S)CS1: reaction energy 0.8 kcal/mol; activation energy 57.3 kcal/mol
- N=C=C(F)C1(S)CS1: reaction energy 29.7 kcal/mol; activation energy 69.3 kcal/mol


C=C(CC)NS.FC1CON1
- C/C=C(\C)NS.C1=NOC1.F: reaction energy 5.9 kcal/mol; activation energy 35.3 kcal/mol  (loss of hydrogen fluoride)